Isomers by computed energy, kcal/mol (electronic energies, gas phase; best shapes found; ±0.6 kcal/mol)

CC[C@]1([SiH3])CCS[C@@H]1C  0.0
CCC(C)([SiH3])/C(C)=C/S  16.9
CC[C@]1([SiH3])C[C@@H](S)[C@@H]1C  19.1
CC[C@@](C)([SiH3])[C@@H](C)C=S  19.6
CCC([SiH3])(CC)CC=S  20.0

NC1(N)CN[SiH2]S[SiH2]1  0.0
NC1(N)CNS[SiH2][SiH2]1  53.0
NC(N)(C=[NH2+])[SiH2][SiH2][S-]  62.3
NC1([NH3+])CNS[SiH2][SiH-]1  86.7

COCCC(=O)Cl  0.0
COCC(=O)CCl  11.1
COC/C=C(\O)Cl  16.6

C=CC1COB1C  0.0
CBC1=CCOC1  27.8
CBC1C=COC1  30.1
CB1[C@@H]2COC[C@H]12  44.8